Computed barriers and reaction energies (electronic energies, gas phase; products apart; closed-shell steps only; from a machine-learned potential)

C[Si](C)(N)[C@@]1(F)[C@H](Cl)[S:3][CH2:2][NH:1]1 → C[Si](C)(N)[C@@](F)([C@H](Cl)[SH:3])[N:1]=[CH2:2] (rearrangement): broken N1-H4, C2-S3; formed S3-H4; barrier 49.8 ± 0.8 kcal/mol, energy change +14.4 ± 0.8 kcal/mol

C[Si](C)(N)[C@:1]1(F)[NH:2]CS[C@H:3]1Cl → C[Si](C)(N)/[C:1](F)=[N:2]/CS[CH2:3]Cl (rearrangement): broken C1-C3, N2-H4; formed C3-H4; barrier 65.7 ± 0.8 kcal/mol, energy change +8.2 ± 0.8 kcal/mol

C[Si:1]([C@]1(F)NCS[C@H]1Cl)([CH3:2])[NH2:3] → C[Si:1]([C@]1(F)NCS[C@H]1Cl)=[NH:3].[CH4:2] (loss of methane): broken Si1-C2, N3-H4; formed C2-H4; barrier 84.7 ± 0.8 kcal/mol, energy change +55.0 ± 0.8 kcal/mol

C[Si:1](N)([CH3:2])[C@:3]1(F)NCS[C@H]1Cl → C[Si:1](N)=[CH2:2].F[C@H:3]1NCS[C@H]1Cl (fragmentation): broken Si1-C3, C2-H4; formed C3-H4; barrier 89.0 ± 0.8 kcal/mol, energy change +52.1 ± 0.8 kcal/mol


CC(S)(Cl)[C:1](O)([OH:2])[Br:3] → CC(S)(Cl)[C:1](O)=[O:2].[BrH:3] (loss of hydrogen bromide): broken C1-Br3, O2-H4; formed Br3-H4; barrier 21.6 ± 0.6 kcal/mol, energy change -1.9 ± 0.6 kcal/mol

OC(O)(Br)[C:2](S)([CH3:1])[Cl:3] → OC(O)(Br)[C:2](S)=[CH2:1].[ClH:3] (loss of hydrogen chloride): broken C1-H4, C2-Cl3; formed Cl3-H4; barrier 39.3 ± 0.6 kcal/mol, energy change +16.4 ± 0.6 kcal/mol

CC(S)(Cl)[C:1](Br)([OH:2])[OH:3] → CC(S)(Cl)[C:1](Br)=[O:3].[OH2:2] (loss of water): broken C1-O2, O3-H4; formed O2-H4; barrier 47.1 ± 0.6 kcal/mol, energy change +6.2 ± 0.6 kcal/mol


C[N:1]1N[C:2]1(C)C → C/[N:1]=[NH+]\[C-:2](C)C (ring opening): broken N1-C2; barrier 48.5 ± 0.5 kcal/mol, energy change +14.1 ± 0.4 kcal/mol

C[N:1]1N[C:2]1(C)[CH3:3] → C[NH:1]N[C:2](C)=[CH2:3] (rearrangement): broken N1-C2, C3-H4; formed N1-H4; barrier 75.2 ± 0.5 kcal/mol, energy change -3.0 ± 0.4 kcal/mol


C[CH:1](C[BH2-]NC(=[NH2+])CF)[NH:2][F:3] → C[C:1](C[BH2-]NC(=[NH2+])CF)=[NH:2].[FH:3] (loss of hydrogen fluoride): broken C1-H4, N2-F3; formed F3-H4; barrier 49.9 ± 0.8 kcal/mol, energy change -43.5 ± 0.8 kcal/mol


CC1=C[C@@](C)(O)[C@@H:1]([F:2])[CH2:3]1 → CC1=CC(C)(O)[CH:1]=[CH:3]1.[FH:2] (loss of hydrogen fluoride): broken C1-F2, C3-H4; formed F2-H4; barrier 58.5 ± 0.6 kcal/mol, energy change +15.8 ± 0.6 kcal/mol

CC1=C[C@@:1](C)([OH:2])[C@@H](F)[CH2:3]1 → CC1=[CH:3]C(F)[C:1](C)=C1.[OH2:2] (loss of water): broken C1-O2, C3-H4; formed O2-H4; barrier 62.4 ± 0.6 kcal/mol, energy change +16.4 ± 0.6 kcal/mol

CC1=[CH:1][C@@:2](C)([OH:3])[C@@H](F)C1 → CC(CC(F)[C:2](C)=[O:3])=[CH2:1] (rearrangement): broken C1-C2, O3-H4; formed C1-H4; barrier 77.0 ± 2.1 kcal/mol, energy change +9.0 ± 0.6 kcal/mol

C[C@]1([OH:3])[C@@H](F)C[C:1](C)=[CH:2]1 → C[C@]12[C@@H](F)C[C@H:1](C)[C@H:2]1[O:3]2 (rearrangement): broken O3-H4; formed C1-H4, C2-O3; barrier 77.5 ± 0.6 kcal/mol, energy change +12.7 ± 0.6 kcal/mol

CC1=[CH:1][C@@:2](C)([OH:3])[C@@H](F)C1 → CC1=[C:1]=[C:2](C)C(F)C1.[OH2:3] (loss of water): broken C1-H4, C2-O3; formed O3-H4; barrier 86.8 ± 0.6 kcal/mol, energy change +75.2 ± 2.1 kcal/mol

CC1=C[C@@:1]([CH3:2])([OH:3])[C@@H](F)C1 → CC1=C[C:1](=[O:3])C(F)C1.[CH4:2] (loss of methane): broken C1-C2, O3-H4; formed C2-H4; barrier 91.3 ± 0.7 kcal/mol, energy change +9.1 ± 0.6 kcal/mol


NC1=C2P[CH:4]1[N:3]=[CH:2][O:1]2 → NC1=[CH:4]PC1=[O:1].[CH:2]#[N:3] (retro-[4+2] cycloaddition): broken O1-C2, N3-C4; barrier 11.3 ± 0.6 kcal/mol, energy change -47.2 ± 0.6 kcal/mol

N[C:1]1=[C:2]2OC=N[CH:3]1P2 → N[C:1][C@:2]12OC=N[C@H:3]1P2 ([1,2] shift of a group): broken C1-C3; formed C2-C3; barrier 12.0 ± 0.6 kcal/mol, energy change -24.8 ± 0.6 kcal/mol

NC1=C2OC=N[CH:1]1[PH:2]2 → Nc1c(=[PH:2])ocn[cH:1]1 (ring opening): broken C1-P2; barrier 14.9 ± 0.6 kcal/mol, energy change -63.9 ± 0.6 kcal/mol